Loss of ammonia, calculated (gas phase, electronic energies; products apart, ions in contact; closed-shell steps only; machine-learned potential)

reaction energy in kJ/mol
- NCNC(N)=C=NN → N.N#C/C(N)=N/CN: -179 ± 2
- [NH3+]CCC(=O)O → N.[OH+]=C1CCO1: 198 ± 2
- C[C@](N)(NN[C@H](N)F)[C@H](F)P → C/C(=N\N[C@H](N)F)[C@H](F)P.N: 35 ± 3
- C[C@H]1NCN[C@@H]1N → CC1C=NCN1.N: 39 ± 2
- [NH3+]CC1CO1 → C1C2C[O+]12.N: 211 ± 2
- NC(=O)C[NH3+] → N.[NH2+]=C1CO1: 238 ± 2
- CS(=O)C[NH3+] → C[S+]1CO1.N: 136 ± 2
- CN(C)C(C)(N)CO → C=C(CO)N(C)C.N: 66 ± 2
- CC(=O)C[NH3+] → CC1=[O+]C1.N: 263 ± 2
- CS(=O)(=O)C[NH3+] → CS1(=O)=[O+]C1.N: 239 ± 2
- CB1OC(C)(N)N=CN1C → C=C1N=CN(C)B(C)O1.N: 78 ± 3
- [NH3+]CCF → C1C[F+]1.N: 328 ± 1